Addition, calculated (gas phase, electronic energies; relative to separate molecules; closed-shell steps only)

(barrier, reaction energy; kJ/mol)
- NCC1CN=N1.SC1=C(Cl)SC1 → NC[C@@H]1C[N-]N1[C@]1(Cl)SCC1=[SH+]: 96 ± 4, 70 ± 9
- ClC=C(Cl)Cl.S=C1CSCO1 → SC1(C(Cl)=C(Cl)Cl)CSCO1: 252 ± 4, -31 ± 3
- C/N=C(/O)CCl.C=NC1=CON1 → C=NC1=NO[C@@H]1[C@@](O)(CCl)NC: 77 ± 4, -112 ± 4
- C/C(Cl)=C(\C)Cl.C=N/N=C(/N)Cl → C=C(Cl)C(C)(Cl)N(C)/N=C(/N)Cl: 182 ± 4, -44 ± 4
- CC(=C=O)N=O.SC1=COCC1 → C[C@@H](N=O)C(=O)[C@H]1OCCC1=S: 112 ± 4, -90 ± 4
- C=C(O)BCC.O=C(F)PCF → CCBC(=O)CC(O)(F)PCF: 102 ± 4, -35 ± 4
- CS/C(P)=C\F.O=CC(=O)CF → CS[C@@H](P)[C@@H](F)OC(=C=O)CF: 202 ± 4, -26 ± 4
- C=C(O)CC=S.FC1CC=C1Cl → O=C(CC=S)C[C@@]1(Cl)CC[C@@H]1F: 123 ± 4, -163 ± 4
- C=C(F)C=O.CC=C=C=CO → CC=C=C(C=O)C(C)(F)C=O: 115 ± 3, -192 ± 3
- C/C(CO)=N\N.CCC(=N)CS → CCC(N)(CS)OC/C(C)=N/N: 152 ± 4, -56 ± 4